Calculated reactions and barriers (electronic energies, gas phase; reactants and products apart)

OC1(O)C=C[C@:1]2([OH:2])[C@@]1([SiH3])N[O:3]2 → OC1(O)C=C[C:1](=[O:2])C1([SiH3])N[OH:3] (rearrangement): broken C1–O3, O2–H4; formed O3–H4; barrier 33 ± 1 kcal/mol, energy change -17 ± 1 kcal/mol

OC1(O)C=C[C@:1]2(O)[O:2][NH:3][C@:4]12[SiH3] → OC(O)(/C=C\[C:1](O)=[O:2])[C:4]([SiH3])=[NH:3] (rearrangement): broken C1–C4, O2–N3; barrier 44 ± 2 kcal/mol, energy change -51 ± 1 kcal/mol

O[C@]12C=C[C:2]([OH:1])([OH:3])[C@@]1([SiH3])NO2 → O[C@]12C=C[C:2](=[O:1])[C@@]1([SiH3])NO2.[OH2:3] (loss of water): broken O1–H4, C2–O3; formed O3–H4; barrier 44 ± 1 kcal/mol, energy change 6 ± 1 kcal/mol

OC1(O)[C@@]2([SiH3])[C@@:2](O)(C=[CH:1]1)[O:3][NH:4]2 → OC1(O)C([SiH3])([N:4]=[O:3])[C:2](O)=C[CH2:1]1 (rearrangement): broken C2–O3, N4–H5; formed C1–H5; barrier 54 ± 1 kcal/mol, energy change -1 ± 1 kcal/mol

OC1(O)C=C[C@:1]2([OH:2])ON[C@:3]12[SiH3] → OC1(O)C=C[C:1](=[O:2])ON[CH:3]1[SiH3] (rearrangement): broken C1–C3, O2–H4; formed C3–H4; barrier 77 ± 1 kcal/mol, energy change -14 ± 1 kcal/mol


CN1CC[C:1]1=[O:2].C[C@@H]1[N:3]=N[C@@H:4]1O → C[C@@H]1[N:3]([C@@:1]2([OH:2])CCN2C)N=[C:4]1O (addition): broken C4–H5; formed C1–N3, O2–H5; barrier 42 ± 1 kcal/mol, energy change -8 ± 1 kcal/mol

CN1CC[C:1]1=[O:2].C[C@@H:3]1N=[N:4][C@@H]1O → CN1CC[C@:1]1([OH:2])[N:4]1N=[C:3](C)[C@H]1O (addition): broken C3–H5; formed C1–N4, O2–H5; barrier 43 ± 1 kcal/mol, energy change -3 ± 1 kcal/mol